Calculated reaction energies (gas phase, no zero-point energy; relative to separate molecules; products apart, ions in contact; closed-shell steps only; machine-learned potential, ±0.03 eV)

reactant: CN(C)C.O=C(Cl)CCF
product: CCl.CN(C)C(=O)CCF
reaction energy: -0.56 eV

reactant: CN(C)C.N#CCC(=O)Cl
product: CN(C)CCl.N#CCC=O
reaction energy: +0.11 eV

reactant: CC(=O)CCC(=O)Cl.CN(C)C
product: CC(=O)C/C=C(\[O-])Cl.C[NH+](C)C
reaction energy: +0.51 eV

reactant: C#CCC(=O)Cl.CN(C)C
product: C#C/C=C(\O)[N+](C)(C)C.[Cl-]
reaction energy: +0.69 eV

reactant: C#CCC(=O)Cl.CN(C)C
product: C#CCC(O)(Cl)CN(C)C
reaction energy: -0.59 eV

reactant: CP(C)C.O=C(Cl)CB(O)O
product: C[P+](C)(C)C(=O)CB(O)O.[Cl-]
reaction energy: -0.21 eV

reactant: CP(C)C.O=C(Cl)CB(O)O
product: CP(C)CCl.O=CCB(O)O
reaction energy: +0.50 eV

reactant: CP(C)C.O=C(Cl)CB(O)O
product: CB(O)O.CP(C)CC(=O)Cl
reaction energy: +0.14 eV

reactant: C#CCCC(=O)Cl.C=CO
product: C#CCCC(O)(Cl)CC=O
reaction energy: -0.76 eV

reactant: C#CCCC(=O)Cl.C=CO
product: C#CCCC(=O)OC=C.Cl
reaction energy: -0.33 eV

reactant: C#CCCC(=O)Cl.C=CO
product: C=C(CC=O)CCC(=O)Cl
reaction energy: -1.94 eV

reactant: C#CCCC(=O)Cl.C=CO
product: O=CC/C=C/CCC(=O)Cl
reaction energy: -1.90 eV

reactant: C#CCCC(=O)Cl.C=CO
product: O=C(Cl)CC=C=CCCO
reaction energy: -0.94 eV